Computed activation energies (gas phase, no zero-point energy; relative to separate molecules; closed-shell steps only)

**C=C(/C(C)=C\C)C(O)CO**
* C=C=C(C)CC.O=CCO, activation energy 56 ± 1 kcal/mol
* C/C=C(/C)[C@@]1(C)O[C@@H]1CO, activation energy 70 ± 1 kcal/mol

**CC#CBOC1C=C1**
* B=O.CC#CC1C=C1, activation energy 44 ± 1 kcal/mol
* CC1=C2BOC=CC12, activation energy 56 ± 1 kcal/mol
* C/C=C1/BOC2C=C12, activation energy 79 ± 2 kcal/mol

**CC/N=C(\C)C(C)F**
* C=C/C(C)=N/CC.F, activation energy 60 ± 1 kcal/mol  (loss of hydrogen fluoride)
* CCN/C(C)=C(\C)F, activation energy 66 ± 1 kcal/mol  ([1,3] hydrogen shift)
* CCN[C@@]1(C)C[C@@H]1F, activation energy 67 ± 1 kcal/mol
* C=C.CC(=N)C(C)F, activation energy 70 ± 1 kcal/mol  (loss of ethylene)
* C.C=NC(=C)C(C)F, activation energy 79 ± 1 kcal/mol  (loss of methane)
* C/C=C(C)\N=C\C.F, activation energy 82 ± 1 kcal/mol  (loss of hydrogen fluoride)

**CCN(CC)C(=O)NN**
* CC[NH+](CC)/C([O-])=N/N, activation energy 46 ± 1 kcal/mol  ([1,3] hydrogen shift)
* CCN(CC)/C(O)=N\N, activation energy 51 ± 1 kcal/mol  ([1,3] hydrogen shift)
* CCN(CC)C1(O)NN1, activation energy 66 ± 1 kcal/mol
* CC[NH+](CC)C1([O-])NN1, activation energy 72 ± 1 kcal/mol
* C=C.CCNC(=O)NN, activation energy 78 ± 1 kcal/mol  (loss of ethylene)
* C/C=N/CC.NN[C]O, activation energy 94 ± 1 kcal/mol

**CCNN/C=C/SC**
* CC=N.CSCC=N, activation energy 42 ± 1 kcal/mol
* CCN/N=C/CSC, activation energy 58 ± 1 kcal/mol  ([1,3] hydrogen shift)
* CC[NH2+]N/[C-]=C/SC, activation energy 67 ± 1 kcal/mol  ([1,3] hydrogen shift)
* C.C=NN/C=C/SC, activation energy 91 ± 2 kcal/mol  (loss of methane)

**COC1(Cl)CCNC1**
* COC1=CNCC1.Cl, activation energy 38 ± 1 kcal/mol  (loss of hydrogen chloride)
* COC1=CCNC1.Cl, activation energy 39 ± 1 kcal/mol  (loss of hydrogen chloride)

**O=C=C1BC1Cl.P/C=C\CSCl**
* O=C=C1B([C@@H](P)CCSCl)[C@H]1Cl, activation energy 8 ± 1 kcal/mol  (addition)
* O/C(=C1\B[C@@H]1Cl)[C@H](P)/C=C/SCl, activation energy 36 ± 1 kcal/mol  (addition)

**C=C(NC)/C(=C(\F)S)[SiH](C)N**
* C=C(NC)C(=C=S)[SiH](C)N.F, activation energy 45 ± 1 kcal/mol  (loss of hydrogen fluoride)
* C=C(NC)[C@@H](C(F)=S)[Si@@H](C)N, activation energy 46 ± 1 kcal/mol  ([1,3] hydrogen shift)
* C=C(NC)[C@@H](C(F)=S)[Si@H](C)N, activation energy 46 ± 1 kcal/mol  ([1,3] hydrogen shift)
* [CH2-]/[NH+]=C(C)\C(=C(/F)S)[SiH](C)N, activation energy 80 ± 1 kcal/mol  ([1,4] hydrogen shift)